Calculated reactions (electronic energies, gas phase; relative to separate molecules; closed-shell steps only)

reactant: CC(O)(S)Cl
product: CC(=O)S.Cl
barrier: 27 ± 1 kcal/mol

reactant: CC(O)(S)Cl
product: CC(O)=S.Cl
barrier: 30 ± 1 kcal/mol

reactant: CC(O)(S)Cl
product: CC(=S)Cl.O
barrier: 43 ± 1 kcal/mol

reactant: CC(O)(S)Cl
product: CC(=O)Cl.S
barrier: 47 ± 1 kcal/mol


reactant: C[C@]12C=C[C@@]1(C)[C@@H]2PCl
product: CC1=CC=C(C)C1PCl
barrier: 28 ± 2 kcal/mol

reactant: C[C@]12C=C[C@@]1(C)[C@@H]2PCl
product: C[C@]12C=C[C@@]1(C)C2=P.Cl
barrier: 68 ± 1 kcal/mol


reactant: CSN(C)C(C)/N=C\N=N
product: CSN(C)/C(C)=N/C=N\N
barrier: 37 ± 1 kcal/mol

reactant: CSN(C)C(C)/N=C\N=N
product: CSN(C)/C(C)=N\C=N/N
barrier: 38 ± 1 kcal/mol

reactant: CSN(C)C(C)/N=C\N=N
product: CSN(C)C1C[NH2+][N-]C=N1
barrier: 59 ± 1 kcal/mol

reactant: CSN(C)C(C)/N=C\N=N
product: C=S.CNC(C)/N=C\N=N
barrier: 62 ± 1 kcal/mol

reactant: CSN(C)C(C)/N=C\N=N
product: C=NC(C)N(C)SC.N#N
barrier: 62 ± 1 kcal/mol


reactant: CCC(C)=C=CC#N
product: C=C.CC#CCC#N
barrier: 60 ± 1 kcal/mol

reactant: CCC(C)=C=CC#N
product: C/C=C(C)/C=C\C#N
barrier: 63 ± 1 kcal/mol

reactant: CCC(C)=C=CC#N
product: C=C(/C=C\C#N)CC
barrier: 67 ± 1 kcal/mol

reactant: CCC(C)=C=CC#N
product: C#CC(=C)CC.C#N
barrier: 73 ± 1 kcal/mol

reactant: CCC(C)=C=CC#N
product: CC1=C(CC#N)C1C
barrier: 95 ± 1 kcal/mol


reactant: F/C(Cl)=C(/Br)SC1CC1
product: C1=CC1.FC(Cl)C(=S)Br
barrier: 64 ± 1 kcal/mol

reactant: F/C(Cl)=C(/Br)SC1CC1
product: C/C=C/S/C(Br)=C(\F)Cl
barrier: 66 ± 2 kcal/mol


reactant: C=C(C)N(C)[C@H]1C[C@@H]1C
product: CC1=CC1.CN=C(C)C
barrier: 75 ± 1 kcal/mol


reactant: C=C(C)C#N.[CH2-][S+](C)C
product: [CH2-][S+](C)CCC(C)=C=N
barrier: 82 ± 1 kcal/mol

reactant: C=C(C)C#N.[CH2-][S+](C)C
product: [CH2-][S+](C)CCC(C)C#N
barrier: 85 ± 1 kcal/mol


reactant: CSC1=C[C@H](N)[C@H]1[C@H](C)Cl
product: CSC(=C\C(C)Cl)/C=C/N
barrier: 23 ± 1 kcal/mol

reactant: CSC1=C[C@H](N)[C@H]1[C@H](C)Cl
product: CSC(/C=C\N)=C/C(C)Cl
barrier: 47 ± 1 kcal/mol

reactant: CSC1=C[C@H](N)[C@H]1[C@H](C)Cl
product: C/C=C1\C(SC)=CC1N.Cl
barrier: 63 ± 1 kcal/mol

reactant: CSC1=C[C@H](N)[C@H]1[C@H](C)Cl
product: C=CCl.CSC1=CC(N)C1
barrier: 65 ± 1 kcal/mol